Calculated reaction path (gas phase, electronic energies; from a machine-learned potential, ±0.6 kcal/mol)

C=C(C)C1=C(CN)C1C → C=C(C)C(=C\C)/C=C/N

Start (Å)
C 2.466 -0.967 -0.958
C 1.376 -1.292 -0.248
C 1.278 -2.552 0.558
C 0.216 -0.424 -0.228
C -0.405 0.665 -0.575
C -0.486 1.953 -1.295
N -1.073 2.971 -0.422
C -1.179 -0.269 0.318
C -1.419 0.064 1.775
H 2.504 -0.052 -1.534
H 3.334 -1.610 -0.974
H 1.088 -2.321 1.608
H 0.443 -3.162 0.211
H 2.192 -3.137 0.489
H -1.056 1.790 -2.220
H 0.514 2.274 -1.582
H -1.981 2.659 -0.103
H -1.220 3.827 -0.941
H -1.968 -0.871 -0.133
H -1.460 -0.839 2.386
H -2.363 0.595 1.911
H -0.619 0.700 2.153

Saddle point (Å), 58 kcal/mol above the start
C 2.304 -0.700 -0.850
C 1.172 -1.248 -0.353
C 1.215 -2.482 0.505
C -0.116 -0.693 -0.631
C -0.569 0.594 -0.782
C -0.232 1.980 -0.919
N -1.010 2.979 -0.396
C -1.331 -0.300 0.153
C -1.237 -0.018 1.640
H 2.267 0.171 -1.493
H 3.272 -1.139 -0.655
H 0.741 -2.297 1.470
H 0.667 -3.296 0.028
H 2.239 -2.803 0.679
H -0.949 1.035 -1.849
H 0.670 2.260 -1.445
H -1.800 2.679 0.152
H -1.184 3.794 -0.958
H -2.302 -0.664 -0.172
H -1.384 -0.935 2.210
H -1.995 0.696 1.971
H -0.254 0.382 1.893

Product (Å), -32 kcal/mol from the start
C 2.012 -0.407 -1.050
C 1.031 -0.886 -0.271
C 1.099 -2.295 0.253
C -0.172 -0.057 0.003
C -0.581 0.856 -1.077
C -1.011 2.106 -0.860
N -1.551 2.954 -1.823
C -0.884 -0.102 1.148
C -0.539 -0.820 2.420
H 1.974 0.598 -1.446
H 2.874 -1.013 -1.292
H 1.358 -2.327 1.309
H 0.138 -2.796 0.141
H 1.853 -2.860 -0.292
H -0.509 0.489 -2.095
H -1.013 2.511 0.145
H -1.403 2.652 -2.773
H -1.317 3.925 -1.705
H -1.802 0.474 1.167
H -0.916 -1.844 2.429
H -0.993 -0.306 3.266
H 0.534 -0.857 2.595

Changing bonds at start, saddle and product (Å; atoms numbered as listed): C5-C8 1.51, 1.50, 2.44; C6-H15 1.10, 1.51, 2.10; C5-H15 2.10, 1.22, 1.09